Calculated reaction energies (gas phase, no zero-point energy; reactants and products apart; from a machine-learned potential)

From O=[N+]([O-])C1CS1.S
→ [O-][N+](O)(S)C1CS1: ΔE = +23.4 ± 0.5 kcal/mol

From C=C=C1OC(Cl)O1
→ C=C=C=O.O=CCl: ΔE = -9.2 ± 0.5 kcal/mol
→ C=C(Cl)[C-]1OC=[O+]1: ΔE = +18.4 ± 0.5 kcal/mol
→ C=C=C(Cl)OC=O: ΔE = -24.1 ± 0.5 kcal/mol
→ C=C[C-]1OC(Cl)=[O+]1: ΔE = +24.0 ± 0.6 kcal/mol

From BO.OCC1CS1
→ BOCC1CS1.O: ΔE = -0.9 ± 0.5 kcal/mol
→ OCC1C[OH+][BH2-]S1: ΔE = -0.6 ± 0.5 kcal/mol
→ OBC1(CO)CS1.[H][H]: ΔE = -4.1 ± 0.5 kcal/mol
→ OBSCCCO: ΔE = -43.9 ± 0.5 kcal/mol
→ CC(CO)SBO: ΔE = -46.1 ± 0.5 kcal/mol

From Nc1ccccc1.c1csc(C2CS2)c1
→ NC1=C[C@H]2C=C[C@@H]1[C@H]1C=C([C@H]3CS3)S[C@@H]21: ΔE = +17.9 ± 1.1 kcal/mol
→ N[C@@]12C=C[C@@H](C=C1)[C@H]1C=CS[C@]12[C@@H]1CS1: ΔE = +22.3 ± 1.1 kcal/mol
→ N=C1C=CC=C[C@H]1[C@@H]1CC=C([C@H]2CS2)S1: ΔE = +22.7 ± 1.1 kcal/mol